Calculated reactions, lowest barriers found (gas phase, electronic energies; reactants and products apart)

reaction, barrier, reaction energy (kcal/mol)
NBC([S-])P(Br)C1=NC(=S)[O+]=C1>>NBC=S.O=C/C(N=C=S)=P\Br  18 ± 2  -1 ± 2
CC(O)N(C)N.FC(F)=C1CS1>>C=C(S)C(F)(F)NN(C)C(C)O  28 ± 2  -41 ± 1
C[C@]1(Cl)C[C@@H](N)S1>>CC(=S)CC=N.Cl  22 ± 1  17 ± 1
C[C@]1(Cl)C[C@@H](N)S1>>CC(S)(Cl)CC=N  33 ± 1  4 ± 1
C[C@]1(Cl)C[C@@H](N)S1>>C=CN.CC(=S)Cl  41 ± 1  24 ± 1
C[C@]1(Cl)C[C@@H](N)S1>>C=C(Cl)CC(N)S  61 ± 2  7 ± 1
CCC(C)O/C=C(/NC)OC>>C=CCC.CNC(C=O)OC  49 ± 1  11 ± 1
CCC(C)O/C=C(/NC)OC>>CCC(C)OC=C=NC.CO  61 ± 1  26 ± 1